Calculated reactions, lowest barriers found (gas phase, electronic energies)

C#C/C=C(/C)C=O

| product | reaction energy (kcal/mol) | barrier (kcal/mol) |
|---|---|---|
| CC1=COC=C=C1 | 22.1 ± 0.3 | 34.3 ± 0.3 |
| C=C=CC(=C)C=O | 2.4 ± 0.3 | 83.2 ± 0.3 |

C#C/C(C)=C(/C)C(=O)F

| product | reaction energy (kcal/mol) | barrier (kcal/mol) |
|---|---|---|
| CC1=C=COC(F)=C1C | 31.8 ± 0.7 | 35.7 ± 0.7 |
| CC(=C=O)C(C)=C=CF | 18.6 ± 0.6 | 61.7 ± 0.6 |
| C#C[C@@]1(C)C(=O)[C@@]1(C)F | 45.4 ± 0.6 | 68.6 ± 0.6 |